[R]C1CN1: computed barriers against R (gas phase, no zero-point energy; closed-shell steps only; lowest routes found; from a machine-learned potential)

R = difluoromethyl: FC(F)C1CN1 → CC(=N)C(F)F

barrier, reaction energy (kJ/mol)
R = trifluoromethyl, 270 ± 9, -74 ± 2
R = 2-furyl, 276 ± 9, -97 ± 2
R = benzyl, 258 ± 9, -89 ± 3
R = tert-butyl, 261 ± 9, -81 ± 2
R = acetoxy, 251 ± 9, -109 ± 2
R = 4-methylphenyl, 270 ± 9, -92 ± 3
R = oxiranyl, 270 ± 9, -89 ± 2
R = difluoromethyl, 263 ± 9, -78 ± 2